Lowest calculated barriers found (electronic energies, gas phase; relative to separate molecules; machine-learned potential, ±0.8 kcal/mol)

CC1BSCO1.OCC(Cl)=C=S

| product | reaction energy (kcal/mol) | barrier (kcal/mol) |
|---|---|---|
| CC1OCSB1S/C=C(\Cl)CO | -53 | 17 |
| C[C@@H]1OCSB1C(=S)[C@H](Cl)CO | -42 | 26 |